Calculated reactions (electronic energies, gas phase; products apart; closed-shell steps only; from a machine-learned potential)

reactant: CC1(C)C[CH:1]([CH2:2][NH2:3])CO1
product: CC1(C)C[C:1](=[CH2:2])CO1.[NH3:3]
bonds: broken C1–H4, C2–N3; formed N3–H4
barrier: 71.2 ± 0.6 kcal/mol
reaction energy: 13.3 ± 0.6 kcal/mol

reactant: CC1(C)OC[CH:2]([CH2:3]N)[CH2:1]1
product: CC1(C)OC[CH:2]=[CH:1]1.N[CH3:3]
bonds: broken C1–H4, C2–C3; formed C3–H4
barrier: 82.5 ± 2.1 kcal/mol
reaction energy: 24.8 ± 0.6 kcal/mol

reactant: C[C:1]1(C)[CH2:2]C(CN)C[O:3]1
product: C[C:1](C)=[CH:2]C(CN)C[OH:3]
bonds: broken C1–O3, C2–H4; formed O3–H4
barrier: 83.1 ± 0.6 kcal/mol
reaction energy: 11.6 ± 0.6 kcal/mol

reactant: CC1(C)C[CH:1](CN)[CH2:2][O:3]1
product: CC(C)(C[C:1](CN)=[CH2:2])[OH:3]
bonds: broken C1–H4, C2–O3; formed O3–H4
barrier: 86.5 ± 0.6 kcal/mol
reaction energy: 4.1 ± 0.6 kcal/mol

reactant: CC1(C)C[CH:1]([CH2:2][NH2:3])CO1
product: CC1(C)C[CH2:1]CO1.[CH2:2]=[NH:3]
bonds: broken C1–C2, N3–H4; formed C1–H4
barrier: 105.2 ± 0.6 kcal/mol
reaction energy: 22.5 ± 0.6 kcal/mol

reactant: CN1C(=N)C=[C:2](C#CF)[CH2:1]1
product: C[N+]1=[CH:1][CH:2](C#CF)C=C1[NH-]
bonds: broken C1–H3; formed C2–H3
barrier: 60.0 ± 0.7 kcal/mol
reaction energy: 43.2 ± 0.7 kcal/mol

reactant: C[N:1]1CC(C#CF)=C[C:2]1=[NH:3]
product: C[NH:1]C/C(C#CF)=C\[C:2]#[N:3]
bonds: broken N1–C2, N3–H4; formed N1–H4
barrier: 73.5 ± 0.7 kcal/mol
reaction energy: 13.7 ± 0.7 kcal/mol

reactant: N=C1C=[C:2](C#CF)CN1[CH3:1]
product: [NH-]C1=C[CH:2](C#CF)C[N+]1=[CH2:1]
bonds: broken C1–H3; formed C2–H3
barrier: 80.6 ± 0.7 kcal/mol
reaction energy: 44.1 ± 0.7 kcal/mol

reactant: C[N:1]1CC(C#[C:2]F)=C[C:3]1=N
product: C[N:1]1CC(C=[C:3]=N)=C=[C:2]1F
bonds: broken N1–C3; formed N1–C2
barrier: 97.0 ± 0.7 kcal/mol
reaction energy: 23.0 ± 0.7 kcal/mol

reactant: CC/[CH:1]=[N:2]/S[SiH2:3]C
product: CC[CH2:1][N:2]1S[SiH:3]1C
bonds: broken Si3–H4; formed C1–H4, N2–Si3
barrier: 54.5 ± 0.5 kcal/mol
reaction energy: -2.2 ± 0.5 kcal/mol

reactant: CC/C=[N:1]/[S:2][SiH2:3]C
product: CC/C=[N:1]\[SiH:3](C)[SH:2]
bonds: broken N1–S2, Si3–H4; formed N1–Si3, S2–H4
barrier: 59.5 ± 0.5 kcal/mol
reaction energy: -28.7 ± 0.5 kcal/mol

reactant: C[SiH2]S/[N:2]=C/[CH2:1]C
product: C[SiH2]S[NH:2]/C=[CH:1]/C
bonds: broken C1–H3; formed N2–H3
barrier: 66.7 ± 0.5 kcal/mol
reaction energy: 6.5 ± 0.5 kcal/mol

reactant: CC/C=N/[S:1][SiH2:2][CH3:3]
product: CC/C=N/[SH:1].[SiH2:2]=[CH2:3]
bonds: broken S1–Si2, C3–H4; formed S1–H4
barrier: 78.9 ± 0.5 kcal/mol
reaction energy: 67.9 ± 0.5 kcal/mol